Partners for CC(=O)OC[SiH3]: lowest computed barriers found (gas phase, no zero-point energy; reactants and products apart; ±0.6 kcal/mol)

| partner | products | barrier (kcal/mol) | reaction energy (kcal/mol) |
|---|---|---|---|
| dimethylborane | CB(C)OC[SiH3].CC=O | 14 | -24 |
| hydroxyborane | [BH3-][OH+][SiH2]COC(C)=O | 16 | -2 |
| phosphaethene | C=C(OC[SiH3])OPC | 32 | -7 |
| isoprene | CC(=O)OC[SiH2]CC=C(C)C | 33 | -31 |
| dimethylamine | CC(=O)N(C)C.OC[SiH3] | 34 | 0 |
| hydroxylamine | CC(=O)NO.OC[SiH3] | 36 | 4 |